Computed reactions and barriers (gas phase, electronic energies; relative to the pair in contact; products in contact; closed-shell steps only; machine-learned potential, ±3 kJ/mol)

reactant: C(OC(=[O:1])[O:2][CH3:3])S[CH3:4].O=[N+:5]=O
product: O=[N+:5]([O-])[O:1]C(OC[S+]=[CH2:4])=[O:2].[CH4:3]
bonds: broken O2–C3, C4–H6; formed O1–N5, C3–H6
barrier: 239 kJ/mol
reaction energy: 61 kJ/mol